Calculated relative energies of isomers, kcal/mol (gas phase, no zero-point energy; best shapes found; ±0.6 kcal/mol)

| isomer | energy |
|---|---|
| NCc1cccc(S)c1 | 0.0 |
| NCC1=CC(=S)C=CC1 | 18.6 |
| NCC1=CC(=S)CC=C1 | 22.3 |
| NCC1=CC=CC(=S)C1 | 22.3 |
| NCC1=C=CC=C(S)C1 | 72.9 |

---

| isomer | energy |
|---|---|
| NCC1(O)CCN=NS1 | 0.0 |
| [N-]=[N+]=CCC(O)(S)CN | 6.4 |
| NCC(=O)CC/N=N\S | 7.9 |
| OC12CCNN(NC1)S2 | 21.5 |

---

| isomer | energy |
|---|---|
| O=C1C=CCC(Br)N1 | 0.0 |
| C=CCC(Br)N=C=O | 19.5 |
| C=CCC(=O)/N=C/Br | 33.0 |

---

| isomer | energy |
|---|---|
| CC(=O)c1ccc(B(O)O)cc1 | 0.0 |
| O=CCc1ccc(B(O)O)cc1 | 8.3 |
| OB(O)c1ccc(C2CO2)cc1 | 29.6 |

---

| isomer | energy |
|---|---|
| C/C=C/c1cccc(C(=O)O)c1 | 0.0 |
| C=CCc1cccc(C(=O)O)c1 | 4.5 |
| O=C(O)c1cccc(C2CC2)c1 | 9.2 |

---

| isomer | energy |
|---|---|
| CC(=O)CC(=O)/N=C/N(C)C | 0.0 |
| CC(=O)/C=C(O)\N=C\N(C)C | 9.0 |
| C/C([O-])=C\C(=O)NC=[N+](C)C | 20.3 |
| CN(C)C/N=C1/CC(=O)CO1 | 22.7 |

---

| isomer | energy |
|---|---|
| C[C@@H]1CCC[Si@@H]1O | 0.0 |
| CC1CCC[SiH2]O1 | 10.2 |
| CCC1CC[SiH2]O1 | 14.3 |
| C/C=C/CC[SiH2]O | 19.5 |
| C/C=C\CC[SiH2]O | 20.4 |
| C=CCCC[SiH2]O | 22.8 |
| C=CO[SiH2]CCC | 30.8 |
| CCCCC[SiH]=O | 30.9 |
| C=CCC(C)O[SiH3] | 38.9 |
| CC1CC[CH-][SiH2][OH+]1 | 87.2 |

---

| isomer | energy |
|---|---|
| C=CC(F)C(C)C | 0.0 |
| C=C(CF)C(C)C | 1.8 |
| CC(C)C1(F)CC1 | 5.9 |

---

| isomer | energy |
|---|---|
| C[C@@H](F)[C@](O)(/C=N\O)NCO | 0.0 |
| C/C(F)=C(\O)C(NO)NCO | 9.0 |
| C[C@@H](F)[C@]1(O)[C@@H](NO)N1CO | 20.5 |

---

| isomer | energy |
|---|---|
| CC(=O)C1NC(=O)CB(O)O1 | 0.0 |
| CC(=O)/C=N/C(=O)CB(O)O | 14.2 |
| C=C(O)/C=N/C(=O)CB(O)O | 18.0 |
| CC(=O)/C=[NH+]/C(=O)C=[B-](O)O | 34.6 |
| CC(O)=C=NC(=O)CB(O)O | 42.7 |